Calculated relative energies of isomers, kcal/mol (gas phase, no zero-point energy; best shapes found; ±0.8 kcal/mol)

| isomer | energy |
|---|---|
| N#Cc1ccc(C(Cl)C[S-])cc1 | 0.0 |
| N#Cc1ccc([C-](Cl)CS)cc1 | 13.6 |
| N#Cc1ccc(SC[CH-]Cl)cc1 | 44.0 |